Isomers by computed energy, kJ/mol (gas phase, electronic energies; best shapes found; machine-learned potential, ±2 kJ/mol)

CN/N=C(\C)C=N < CNNC(C)=C=N < CNNC1(C)C=N1
0, 115, 154

---

C=C1CP1O < C#CCPO < O[PH]12C=C1C2
0, 20, 167

---

C=C1N=CCC(=O)C1C < C=C1N=COC(=C)C1C < C=C1C/C(=N/C=O)C1C < C=C=C(C)C(=C)/N=C\O < C[C@@H]1[C@@]23CC[C@@]12N=CO3
0, 44, 99, 141, 187

---

CC1=C[C@@H](Br)[C@@H](C)N1 < CC=C=C(Br)C(C)N < C[C@@H]1C(Br)=C1[C@@H](C)N
0, 133, 217